Calculated reactions (gas phase, electronic energies; relative to separate molecules; closed-shell steps only; ±3 kJ/mol)

reactant: F[CH:1](C1=N[CH2:3]CC1)[Cl:2]
product: F/[CH:1]=C1\CC[CH:3]=N1.[ClH:2]
bonds: broken C1-Cl2, C3-H4; formed Cl2-H4
barrier: 271 kJ/mol

reactant: F[CH:1](Cl)C1=[N:2]CCC1
product: F/[C:1](Cl)=C1\CCC[NH:2]1
bonds: broken C1-H3; formed N2-H3
barrier: 289 kJ/mol

reactant: FC(Cl)C1=N[CH2:1]C[CH2:2]1
product: FC(Cl)C1=[CH:2]C[CH:1]=N1.[H:3][H:4]
bonds: broken C1-H3, C2-H4; formed H3-H4
barrier: 291 kJ/mol

reactant: Cl[CH:2](C1=N[CH2:3]CC1)[F:1]
product: Cl/[CH:2]=C1/CC[CH:3]=N1.[FH:1]
bonds: broken F1-C2, C3-H4; formed F1-H4
barrier: 380 kJ/mol

reactant: FC(Cl)C1=N[CH2:1][CH2:2][CH2:3]1
product: FC(Cl)/C(N=[CH2:1])=[CH:3]/[CH3:2]
bonds: broken C1-C2, C3-H4; formed C2-H4
barrier: 395 kJ/mol


reactant: CO/[CH:4]=C/C=[CH2:3].COC(=O)/[CH:2]=[CH:1]/C(=O)O
product: COC(=O)[C@@H:2]1[C@@H:1](C(=O)O)[CH2:3]C=C[C@H:4]1OC
bonds: formed C1-C3, C2-C4
barrier: 61 kJ/mol


reactant: CN(C)[CH3:3].COC(=O)[CH:2]=[CH2:1]
product: COC(=O)[CH:2]([CH3:1])[CH2:3]N(C)C
bonds: broken C3-H4; formed C1-H4, C2-C3
barrier: 195 kJ/mol

reactant: CN(C)[CH3:3].COC(C=[CH2:1])=[O:2]
product: CO/C(=C/[CH2:1][CH2:3]N(C)C)[OH:2]
bonds: broken C3-H4; formed C1-C3, O2-H4
barrier: 256 kJ/mol

reactant: CN(C)[CH3:3].COC(=O)[CH:2]=[CH2:1]
product: COC(=O)[CH2:2][CH2:1][CH2:3]N(C)C
bonds: broken C3-H4; formed C1-C3, C2-H4
barrier: 323 kJ/mol


reactant: C/[CH:1]=C1\[SiH2]OC[PH:4][NH:3][O:2]1
product: C[CH2:1]C([SiH2]OC[P:4]=[NH:3])=[O:2]
bonds: broken O2-N3, P4-H5; formed C1-H5
barrier: 86 kJ/mol

reactant: C/C=C1/ON[PH:1][CH2:2][O:3][SiH2]1
product: C/C=C(/ON[P:1]=[CH2:2])[SiH2][OH:3]
bonds: broken P1-H4, C2-O3; formed O3-H4
barrier: 235 kJ/mol

reactant: C/C=C1/ON[PH:1][CH2:2][O:3][SiH2]1
product: C/C=C1/ON[P:1]([CH3:2])[O:3][SiH2]1
bonds: broken P1-H4, C2-O3; formed P1-O3, C2-H4
barrier: 278 kJ/mol


reactant: O=C(C=[NH:1])CF.[O-][CH:4]=[C:3]=[N+]=[O:2]
product: O=C(/C=[N:1]/[CH:4]=O)CF.[N+]([OH:2])#[C-:3]
bonds: broken N1-H5, C3-C4; formed N1-C4, H5-O2
barrier: 130 kJ/mol

reactant: O=C(C=[NH:1])CF.O=[N+]=[C:2]=[CH:3][O-]
product: O=C(/C=[N:1]\[CH:3]=O)CF.[O-][N+]#[CH:2]
bonds: broken N1-H4, C2-C3; formed N1-C3, H4-C2
barrier: 160 kJ/mol

reactant: N=CC(=O)[CH2:1]F.O=[N+]=[C:2]=C[O-:3]
product: N=CC(=O)[CH:1](F)/[C:2](=C\[OH:3])N=O
bonds: broken C1-H4; formed C1-C2, H4-O3
barrier: 246 kJ/mol

reactant: N=CC(=O)[CH2:1]F.[O-][CH:4]=[C:3]=[N+]=[O:2]
product: N=CC(=O)[CH:1](F)[O:2][N+]#[C-:3].O=[CH2:4]
bonds: broken C1-H5, C3-C4; formed C1-O2, H5-C4
barrier: 395 kJ/mol


reactant: COC(=O)/[CH:1]=C/c1ccc(Cl)c[cH:2]1.[ClH:3]
product: COC(=O)[CH2:1]/C=C1/C=CC(Cl)=C[CH:2]1[Cl:3]
bonds: broken Cl3-H4; formed C1-H4, C2-Cl3
barrier: 151 kJ/mol

reactant: COC(=O)/[CH:2]=[CH:1]/c1ccc(Cl)cc1.[ClH:3]
product: COC(=O)[CH2:2][CH:1](c1ccc(Cl)cc1)[Cl:3]
bonds: broken Cl3-H4; formed C1-Cl3, C2-H4
barrier: 157 kJ/mol

reactant: COC(=O)/C=C/c1ccc(Cl)[cH:2][cH:1]1.[ClH:3]
product: COC(=O)/C=C/C1=CC=C(Cl)[CH:2]([Cl:3])[CH2:1]1
bonds: broken Cl3-H4; formed C1-H4, C2-Cl3
barrier: 219 kJ/mol